Calculated reactions and barriers (gas phase, electronic energies; products apart; closed-shell steps only)

CC[C@@H:1]1CSC[C@H:2]1[Cl:3] → CC[C:1]1=[CH:2]CSC1.[ClH:3] (loss of hydrogen chloride): broken C1–H4, C2–Cl3; formed Cl3–H4; activation energy 57 ± 1 kcal/mol; ΔE 17 ± 1 kcal/mol

CC[C@@H]1CS[CH2:1][C@H:2]1[Cl:3] → CCC1CS[CH:1]=[CH:2]1.[ClH:3] (loss of hydrogen chloride): broken C1–H4, C2–Cl3; formed Cl3–H4; activation energy 57 ± 1 kcal/mol; ΔE 18 ± 1 kcal/mol

---

CCCC(CC)([NH2:1])[SiH3:2] → CCCC(CC)([NH3+:1])[SiH2-:2] ([1,3] hydrogen shift): broken Si2–H3; formed N1–H3; activation energy 57 ± 1 kcal/mol; ΔE 43 ± 1 kcal/mol

CC[CH2:1][C:2]([SiH3])(CC)[NH2:3] → CC/[CH:1]=[C:2](\[SiH3])CC.[NH3:3] (loss of ammonia): broken C1–H4, C2–N3; formed N3–H4; activation energy 73 ± 1 kcal/mol; ΔE 11 ± 1 kcal/mol

CC[CH2:1][C:2]([SiH3])(CC)[NH2:3] → CC/[CH:1]=[C:2](/[SiH3])CC.[NH3:3] (loss of ammonia): broken C1–H4, C2–N3; formed N3–H4; activation energy 77 ± 1 kcal/mol; ΔE 10 ± 1 kcal/mol

CCC[C:1]([SiH3])([NH2:2])[CH2:3]C → CCC/[C:1]([SiH3])=[CH:3]/C.[NH3:2] (loss of ammonia): broken C1–N2, C3–H4; formed N2–H4; activation energy 77 ± 1 kcal/mol; ΔE 11 ± 1 kcal/mol

CCC[C:1]([SiH3])([NH2:2])[CH2:3]C → CCC[C:1]([SiH3])=[NH:2].C[CH3:3] (loss of ethane): broken C1–C3, N2–H4; formed C3–H4; activation energy 100 ± 1 kcal/mol; ΔE 16 ± 1 kcal/mol

CC[CH2:1][C:2]([SiH3])(CC)[NH2:3] → CC[C:2]([SiH3])=[NH:3].CC[CH3:1] (fragmentation): broken C1–C2, N3–H4; formed C1–H4; activation energy 100 ± 1 kcal/mol; ΔE 16 ± 1 kcal/mol

---

C[P:3](#[C:1]N=[O:2])[CH3:4] → C[P:3]=[CH2:4].[N+](#[C-:1])[OH:2] (fragmentation): broken C1–P3, C4–H5; formed O2–H5; activation energy 55 ± 1 kcal/mol; ΔE 55 ± 1 kcal/mol

C[P:3](C)#[C:1]N=[O:2] → C[P:3](C)[O:2][N+]#[C-:1] ([1,3] shift of a group): broken C1–P3; formed O2–P3; activation energy 66 ± 1 kcal/mol; ΔE 13 ± 1 kcal/mol

C[P:2](#CN=[O:1])[CH3:3] → C[P:2]=C=N[O:1][CH3:3] ([1,4] shift of a group): broken P2–C3; formed O1–C3; activation energy 76 ± 2 kcal/mol; ΔE 24 ± 1 kcal/mol

C[P:2](#[C:1]N=O)[CH3:3] → C[P:2]=[CH2:3].[O-][N+]#[CH:1] (fragmentation): broken C1–P2, C3–H4; formed C1–H4; activation energy 82 ± 1 kcal/mol; ΔE 41 ± 1 kcal/mol

---

C[CH2:1][O:2][CH:3](C)/N=[N:4]\C → C/[CH:3]=N/[NH:4]C.C[CH:1]=[O:2] (loss of acetaldehyde): broken C1–H5, O2–C3; formed N4–H5; activation energy 49 ± 1 kcal/mol; ΔE -2 ± 1 kcal/mol

CC[O:1][CH:2](C)/N=N\[CH3:3] → C/[CH:2]=N/N=[CH2:3].CC[OH:1] (loss of ethanol): broken O1–C2, C3–H4; formed O1–H4; activation energy 52 ± 1 kcal/mol; ΔE 2 ± 1 kcal/mol

CCO[CH:1](/N=N\[CH3:3])[CH3:2] → CCO/[CH:1]=N/N=[CH2:3].[CH4:2] (loss of methane): broken C1–C2, C3–H4; formed C2–H4; activation energy 69 ± 1 kcal/mol; ΔE -3 ± 1 kcal/mol

---

CCC(=[C:1]=C=S)[CH:2](C)[CH2:3][NH:4]S → CC/C([CH:1]=C=S)=[CH:2]/C.S[N:4]=[CH2:3] (fragmentation): broken C2–C3, N4–H5; formed C1–H5; activation energy 45 ± 1 kcal/mol; ΔE 13 ± 1 kcal/mol

CC[C:1](C(C)C[NH:3]S)=[C:2]=C=S → CC[C@:1]1([CH:2]=C=S)[C@@H](C)C[N:3]1S (rearrangement): broken N3–H4; formed C1–N3, C2–H4; activation energy 46 ± 1 kcal/mol; ΔE -4 ± 1 kcal/mol

CC(CNS)C(=C=C=[S:2])[CH2:1]C → CC(CNS)/C(C#C[SH:2])=[CH:1]/C ([1,5] hydrogen shift): broken C1–H3; formed S2–H3; activation energy 57 ± 1 kcal/mol; ΔE 3 ± 1 kcal/mol

CC(CNS)[C:3](=C=[C:4]=S)[CH2:2][CH3:1] → CC(CNS)[C:3]#C[CH:4]=S.[CH2:1]=[CH2:2] (loss of ethylene): broken C1–H5, C2–C3; formed C4–H5; activation energy 61 ± 1 kcal/mol; ΔE 32 ± 1 kcal/mol

CC[C:1](=C=[C:2]=S)[CH:3](CNS)[CH3:4] → CC[C:1]#C[CH:2]=S.SNC[CH:3]=[CH2:4] (fragmentation): broken C1–C3, C4–H5; formed C2–H5; activation energy 65 ± 1 kcal/mol; ΔE 30 ± 1 kcal/mol

---

CCOC(C)(N)C([O:3][CH2:2][CH3:1])=[O:4] → CCOC(C)(N)C(=[O:3])[OH:4].[CH2:1]=[CH2:2] (loss of ethylene): broken C1–H5, C2–O3; formed O4–H5; activation energy 55 ± 1 kcal/mol; ΔE 19 ± 1 kcal/mol

CCOC(=O)[C:1](N)([CH3:2])[O:3][CH2:4][CH3:5] → CCOC(=O)[C:1](N)=[CH2:2].[CH4:5].[O:3]=[CH2:4] (fragmentation): broken C1–O3, C2–H6, C4–C5; formed C5–H6; activation energy 89 ± 1 kcal/mol; ΔE 31 ± 1 kcal/mol